Easiest reactions found, calculated (gas phase, electronic energies; products apart, ions in contact; machine-learned potential)

C=C1C=C(C(=C)C)O1
- C=C=CC(=O)C(=C)C: Ea = 28.9 ± 0.3 kcal/mol, ΔE = -9.8 ± 0.4 kcal/mol
- C=C1CC12C=C(C)O2: Ea = 90.4 ± 0.4 kcal/mol, ΔE = +25.7 ± 0.3 kcal/mol

CSC(=N)NC(Cl)CO
- CSC(=N)/[NH+]=C/CO.[Cl-]: Ea = 27.7 ± 0.7 kcal/mol, ΔE = +15.5 ± 0.6 kcal/mol
- CSC(=N)/N=C/CO.Cl: Ea = 35.9 ± 0.7 kcal/mol, ΔE = +20.8 ± 0.6 kcal/mol
- CS[C@@]1(N)N[C@@H](Cl)CO1: Ea = 39.4 ± 0.6 kcal/mol, ΔE = +0.6 ± 0.7 kcal/mol
- CS/C(N)=N\C(Cl)CO: Ea = 45.6 ± 0.6 kcal/mol, ΔE = +0.8 ± 0.6 kcal/mol
- CS.N=C=NC(Cl)CO: Ea = 56.0 ± 0.6 kcal/mol, ΔE = +26.1 ± 0.6 kcal/mol
- CSC(=N)NC(O)CCl: Ea = 57.5 ± 0.6 kcal/mol, ΔE = -3.9 ± 0.6 kcal/mol
- CS.N=C1NC(Cl)CO1: Ea = 62.9 ± 0.6 kcal/mol, ΔE = +6.9 ± 0.6 kcal/mol
- CS.N#CNC(Cl)CO: Ea = 71.5 ± 0.7 kcal/mol, ΔE = +23.2 ± 0.6 kcal/mol

O=CC1SC1=O
- O=CC=S.[C-]#[O+]: Ea = 28.4 ± 0.4 kcal/mol, ΔE = +3.1 ± 0.4 kcal/mol
- O=CC1OC1=S: Ea = 40.1 ± 0.4 kcal/mol, ΔE = +19.6 ± 0.4 kcal/mol
- O=C=CS.[C-]#[O+]: Ea = 40.8 ± 0.4 kcal/mol, ΔE = +1.5 ± 0.4 kcal/mol
- O=C=C(S)C=O: Ea = 43.4 ± 0.4 kcal/mol, ΔE = -3.8 ± 0.4 kcal/mol
- O=CC(=S)C=O: Ea = 57.6 ± 0.4 kcal/mol, ΔE = +6.2 ± 0.4 kcal/mol

CC1CCP1/C=C\C=O
- C/C=C/C/P=C\CC=O: Ea = 55.0 ± 0.7 kcal/mol, ΔE = +7.8 ± 0.6 kcal/mol
- CC1CC/P=C/C=C\O1: Ea = 59.5 ± 0.6 kcal/mol, ΔE = +35.6 ± 0.6 kcal/mol
- CCC(C)/P=C/C=C=O: Ea = 69.8 ± 0.7 kcal/mol, ΔE = +2.8 ± 0.6 kcal/mol